[1,3] hydrogen shift: 20 computed examples (electronic energies, gas phase; closed-shell steps only; from a machine-learned potential)

reaction energy in kcal/mol
- C#C/C(=N/N)C(C)=S → C#C/C(=N/N)C(=C)S: 8.8 ± 0.6
- C/N=C1\CC(O)P1 → CNC1=PC(O)C1: -9.4 ± 0.5
- COc1ccc(CC(=O)C([O-])NC(C)=O)cc1 → COc1ccc(CC(=O)C(O)/N=C(/C)[O-])cc1: -6.9 ± 1.2
- C=C(C)C(N)([SiH3])C(=C)N → C=C(C)C(N)([SiH3])C(C)=N: -4.6 ± 0.6
- CC(=O)C([O-])Cc1ccccc1 → CC(=O)C(O)[CH-]c1ccccc1: 7.8 ± 0.5
- C=C1CC=C(PO)C1F → C=C1CC/C(=P/O)C1F: -2.1 ± 0.6
- CC1=NCC=C(O)C1 → C=C1CC(O)=CCN1: 8.6 ± 0.6
- CCCC/C(=N/C)OCCl → CCC/C=C(\NC)OCCl: 9.2 ± 0.7
- O=C1N=C=C2CCC12 → O=C1N=CC2=CCC12: -41.7 ± 0.6
- C=C1C[C@@H]2C[C@](C)(C1)C2=O → C=C1CC2=C(O)C(C)(C1)C2: 49.8 ± 0.4
- NC(=C=C=O)CCl → N/C(C=C=O)=C\Cl: -4.0 ± 0.5
- CC[SiH](C)N(C)C#CSS → CC[SiH](C)[N+](C)=C=CS[S-]: 10.1 ± 2.1
- CC(=O)C([O-])C1CC1 → CC(=O)C(O)[C-]1CC1: 26.4 ± 0.3
- C=CC([O-])C(C)=O → C=[C-]C(O)C(C)=O: 21.0 ± 0.3
- NCC#CC(=S)Cl → NC=C=CC(=S)Cl: -6.8 ± 0.5
- CC[C@@H](C)[C@@H](C)N=N → CCC(C)/C(C)=N/N: -7.9 ± 0.6
- CCOC(=O)COCO → CCO/C(O)=C\OCO: 32.4 ± 0.4
- CCC(CS)CC(N)=O → CCC(/C=C(/N)O)CS: 22.6 ± 0.6
- CC(=O)N(C)C(=N)Cl → C=C(O)N(C)C(=N)Cl: 21.7 ± 0.6
- C=NC(C)(N)[SiH3] → C=[NH+]C(C)(N)[SiH2-]: 41.1 ± 0.5